[R]C1CN1 (ring opening): computed barriers for 33 substituents R (electronic energies, gas phase; lowest routes found; machine-learned potential)

R = dimethylphosphino: CP(C)C1CN1 → C=[NH+][CH-]P(C)C

barrier, reaction energy (kcal/mol)
2-thienyl: 38.4 ± 0.6, 15.8 ± 0.6
vinyl: 38.5 ± 0.4, 14.1 ± 0.4
isopropenyl: 38.6 ± 0.4, 14.8 ± 0.4
4-cyanophenyl: 39.6 ± 0.8, 15.2 ± 0.8
4-methylphenyl: 40.0 ± 0.7, 17.0 ± 0.7
phenyl: 40.1 ± 0.6, 16.7 ± 0.7
4-pyridyl: 40.2 ± 0.7, 15.0 ± 0.6
4-fluorophenyl: 40.3 ± 0.7, 17.6 ± 0.7
formyl: 40.9 ± 0.3, 4.7 ± 0.4
cyano: 41.9 ± 0.4, 12.0 ± 0.4
methylthio: 42.7 ± 0.4, 18.7 ± 0.3
acetyl: 42.7 ± 0.4, 6.2 ± 0.4
chloro: 42.9 ± 0.3, 21.0 ± 0.3
bromo: 42.9 ± 0.3, 21.1 ± 0.3
nitro: 43.3 ± 0.5, 10.8 ± 0.5
methoxycarbonyl: 44.2 ± 0.5, 9.4 ± 0.5
silyl: 44.5 ± 0.3, 14.8 ± 0.3
trifluoromethoxy: 44.5 ± 0.6, 26.3 ± 0.6
methylsulfonyl: 44.6 ± 0.5, 14.2 ± 0.5
carbamoyl: 44.8 ± 0.4, 10.2 ± 0.4
dimethylphosphino: 45.5 ± 0.4, 16.4 ± 0.4
2-oxopropyl: 46.8 ± 0.5, 20.4 ± 0.5
methyl: 47.0 ± 0.3, 19.8 ± 0.3
fluoromethyl: 47.7 ± 0.4, 19.0 ± 0.4
ethyl: 48.0 ± 0.4, 20.5 ± 0.3
benzyl: 48.1 ± 0.7, 20.8 ± 0.7
isopropyl: 48.2 ± 0.5, 21.6 ± 0.4
difluoromethyl: 48.5 ± 0.5, 20.2 ± 0.4
aminomethyl: 49.3 ± 0.4, 21.5 ± 0.4
2-hydroxyethyl: 50.1 ± 0.4, 23.0 ± 0.4
methoxymethyl: 50.9 ± 0.5, 20.0 ± 0.4
cyanomethyl: 51.3 ± 0.5, 20.8 ± 0.4
hydroxy: 51.7 ± 0.3, 23.9 ± 0.3